[R]C=CC=O with ethanol (addition): computed barriers against R (electronic energies, gas phase; relative to separate molecules; lowest routes found)

R = trifluoromethoxy: CCO.O=C/C=C/OC(F)(F)F → CCOC(O)/C=C/OC(F)(F)F

| R | barrier (kcal/mol) | reaction energy (kcal/mol) |
|---|---|---|
| trifluoromethoxy | 33.3 ± 0.8 | -11.6 ± 0.8 |
| chloro | 33.4 ± 0.6 | -11.2 ± 0.6 |
| H | 34.1 ± 0.3 | -11.0 ± 0.3 |
| methyl | 35.0 ± 0.3 | -9.8 ± 0.3 |
| mercapto | 35.2 ± 0.6 | -6.4 ± 0.6 |
| vinyl | 36.2 ± 0.4 | -11.9 ± 0.4 |